Reactions found by calculation (electronic energies, gas phase; closed-shell steps only; machine-learned potential)

reactant: CC1=CC(=[CH2:1])C2=C(SO1)[CH2:2]2
product: CC1=CC([CH3:1])=C2C(=[CH:2]2)SO1
bonds: broken C2–H3; formed C1–H3
barrier: 59.2 ± 0.7 kcal/mol
reaction energy: 3.2 ± 0.7 kcal/mol

reactant: C=C1C2=C([S:3][O:2]C(C)=[CH:1]1)[CH2:4]2
product: C=C(C1=[CH:4]C1=[S:3])[CH2:1]C(C)=[O:2]
bonds: broken O2–S3, C4–H5; formed C1–H5
barrier: 85.1 ± 2.1 kcal/mol
reaction energy: -26.8 ± 0.7 kcal/mol